Isomers by computed energy, kcal/mol (gas phase, no zero-point energy; best shapes found; from a machine-learned potential, ±0.6 kcal/mol)

| isomer | energy |
|---|---|
| CN/C(C)=C1/C(=O)OCC1F | 0 |
| C=C(NC)/C(C(=O)O)=C(/C)F | 12 |
| C=C(NC)C1=C(O)OCC1F | 22 |
| C=C(NC)C(=C=O)C(F)CO | 37 |
| CNC1=C2[C@@H](F)CO[C@]2(O)C1 | 47 |

| isomer | energy |
|---|---|
| C/N=C/COC=C(C)C | 0 |
| C/C=C(/C)OC/C=N/C | 0 |
| C=CC(C)OC/C=N/C | 4 |
| C=C(C)COC/C=N/C | 4 |
| C/N=C/CO[C@@H]1C[C@@H]1C | 12 |
| CN/C=C/O[C@@H]1C[C@@H]1C | 15 |

| isomer | energy |
|---|---|
| CC(=N)/C([SiH3])=C\CO | 0 |
| C/C=C([SiH3])\C(C)=N\O | 25 |
| CC1=C([SiH3])CCON1 | 27 |
| C=C/C([SiH3])=C(/C)NO | 38 |
| C=C(NO)/C([SiH3])=C\C | 38 |

| isomer | energy |
|---|---|
| CNC(C(=O)O)C(F)F | 0 |
| CNC(=C(O)O)C(F)F | 18 |
| CN1C(C(F)F)C1(O)O | 33 |

| isomer | energy |
|---|---|
| O=C(Br)CC1C=CC1 | 0 |
| O=C(CBr)C1C=CC1 | 8 |
| O=C[C@H](Br)[C@H]1C=CC1 | 11 |
| OC/C(Br)=C1/C=CC1 | 19 |
| C=C/C=C/C1(Br)CO1 | 21 |
| Br[C@@]1([C@H]2C=CC2)CO1 | 32 |

| isomer | energy |
|---|---|
| Nc1ccc(C(NCl)C(=O)O)cc1 | 0 |
| N=C1C=CC(C(NCl)C(=O)O)=CC1 | 29 |
| Nc1ccc([C@@]2(NCl)O[C@@H]2O)cc1 | 35 |